C=CC(=O)CO with 5 partners: lowest computed barriers found (gas phase, no zero-point energy; relative to separate molecules; closed-shell steps only; machine-learned potential)

- 1-methoxybutadiene → CO[C@H]1C=CCC[C@@H]1C(=O)CO (barrier 14.0 ± 0.5 kcal/mol, reaction energy -40.2 ± 0.5 kcal/mol)
- hydrogen chloride → C=CC(O)(Cl)CO (barrier 26.9 ± 0.5 kcal/mol, reaction energy -8.3 ± 0.5 kcal/mol)
- hydrogen cyanide → OCC1=CCN=CO1 (barrier 28.8 ± 0.6 kcal/mol, reaction energy -12.3 ± 0.6 kcal/mol)
- water → OC/C=C(\O)CO (barrier 30.7 ± 0.3 kcal/mol, reaction energy -1.1 ± 0.3 kcal/mol)
- pyridine → C/C=C(/CO)Oc1cccnc1 (barrier 64.9 ± 0.8 kcal/mol, reaction energy -2.7 ± 0.8 kcal/mol)